Calculated start, saddle point and product (gas phase, electronic energies; ±3 kJ/mol)

O=C(O)[C@H](CCl)N[C@H]1CO1 → O=C(O)C(CCl)/N=C/CO

Reactant (Å):
N -0.4 -0.2 -0.6
C 0.0 0.9 0.2
C 0.8 2.0 -0.6
O 1.1 3.0 -0.1
O 1.1 1.6 -1.8
C -1.4 -1.0 -0.0
C -1.4 -2.5 -0.4
O -0.9 -2.0 0.9
C 0.9 0.5 1.4
Cl 2.4 -0.3 0.8
H 0.3 -0.7 -1.0
H -0.8 1.4 0.6
H 1.6 2.3 -2.2
H -2.3 -0.5 0.3
H -2.4 -3.0 -0.3
H -0.6 -2.9 -1.0
H 1.2 1.3 2.0
H 0.4 -0.3 2.0

Transition state (Å), 150 kJ/mol above it:
N -0.2 -0.4 -0.2
C 0.1 0.9 0.4
C 0.8 1.9 -0.6
O 1.0 3.0 -0.2
O 1.0 1.3 -1.8
C -1.4 -1.0 -0.3
C -1.4 -2.4 -0.6
O -0.5 -2.9 0.3
C 0.9 0.7 1.6
Cl 2.5 0.1 1.2
H 0.6 -1.1 -0.3
H -0.9 1.4 0.7
H 1.4 2.0 -2.3
H -2.2 -0.4 0.0
H -2.4 -2.8 -0.4
H -1.2 -2.6 -1.7
H 1.1 1.7 2.1
H 0.4 0.1 2.3

Product (Å), at -55 kJ/mol:
N -0.0 -0.5 0.1
C 0.0 0.9 0.5
C 0.7 1.9 -0.5
O 1.0 3.0 -0.2
O 0.8 1.3 -1.7
C -1.1 -0.9 -0.3
C -1.2 -2.3 -0.8
O 0.0 -3.0 -0.8
C 0.8 1.0 1.9
Cl 2.5 0.5 1.7
H 0.6 -2.3 -0.5
H -1.0 1.3 0.7
H 1.2 2.0 -2.2
H -2.1 -0.3 -0.3
H -2.0 -2.9 -0.2
H -1.6 -2.3 -1.9
H 0.8 2.0 2.2
H 0.3 0.3 2.6

Bond lengths, start to saddle to product (Å; atoms in order): N1–H11 1.01, 1.03, 2.05; C6–O8 1.45, 2.22, 2.41; O8–H11 2.71, 2.20, 0.97


CO/C(C)=C(/S)C=O → COC1(C)OC=C1S (ring closure (ring of 4))

Reactant (Å):
C -1.8 -0.1 -1.4
O -0.4 -0.1 -1.1
C -0.0 0.1 0.1
C -1.1 0.2 1.2
C 1.3 0.1 0.4
S 2.0 0.5 2.0
C 2.3 0.0 -0.7
O 2.1 -0.3 -1.9
H -1.9 -0.2 -2.5
H -2.3 0.8 -1.1
H -2.3 -1.0 -1.0
H -0.6 0.2 2.2
H -1.8 -0.6 1.1
H -1.6 1.1 1.1
H 2.4 -0.7 2.3
H 3.3 0.2 -0.4

Transition state (Å), 157 kJ/mol above it:
C -1.6 0.6 -1.6
O -0.3 0.9 -1.0
C 0.1 0.3 0.1
C -0.9 -0.4 0.9
C 1.5 0.4 0.4
S 2.0 1.3 1.8
C 2.0 -0.6 -0.3
O 1.2 -1.3 -0.9
H -1.6 1.1 -2.5
H -2.4 1.0 -0.9
H -1.7 -0.5 -1.7
H -0.5 -0.6 1.9
H -1.2 -1.4 0.5
H -1.9 0.2 1.0
H 2.0 0.4 2.8
H 3.1 -0.9 -0.3

Product (Å), at 76 kJ/mol:
C -1.5 0.4 -1.7
O -0.4 0.9 -0.9
C 0.1 0.0 0.0
C -0.9 -0.6 0.9
C 1.4 0.4 0.6
S 2.0 1.8 1.6
C 2.0 -0.6 -0.1
O 0.9 -1.1 -0.7
H -1.6 1.2 -2.5
H -2.4 0.4 -1.1
H -1.2 -0.5 -2.1
H -0.4 -1.3 1.6
H -1.6 -1.2 0.4
H -1.4 0.2 1.5
H 1.6 1.3 2.8
H 3.0 -1.0 -0.2

Bond lengths, start to saddle to product (Å; atoms in order): C3–O8 2.97, 2.21, 1.51